Substituent effects on [R]c1ccccn1 with silane (addition), computed (gas phase, electronic energies; relative to separate molecules; lowest routes found; ±0.03 eV)

R = isopropyl: CC(C)c1ccccn1.[SiH4] → CC(C)C1([SiH3])C=CCC=N1

barrier, reaction energy (eV)
4-pyridyl: 1.91, 0.28
dimethylphosphino: 1.93, 0.11
dihydroxyboryl: 1.94, 0.16
benzyl: 1.94, 0.21
carbamoyl: 1.95, 0.19
methoxymethyl: 1.95, 0.18
2-oxopropyl: 1.95, 0.25
propynyl: 1.96, 0.30
ethyl: 1.96, 0.24
vinyl: 1.96, 0.34
difluoromethyl: 1.96, 0.11
trifluoromethyl: 1.98, 0.09
hydroxymethyl: 1.99, 0.19
isopropyl: 2.00, 0.28
amino: 2.03, 0.67
dimethylamino: 2.04, 0.55
acetoxy: 2.05, 0.23
methoxy: 2.10, 0.61
hydroxy: 2.29, 0.64